Isomers, calculated energies in kcal/mol (gas phase, no zero-point energy; best shapes found; from a machine-learned potential, ±0.6 kcal/mol)

isomer,energy
CP1SC=CC[SiH]1Cl,0
CP[SiH](Cl)/C=C\C=S,32
C=P[SiH](Cl)CCC=S,37

isomer,energy
C=C1CNCC1(C)Cl,0
C=C(C)C(C)(Cl)C=N,6
C=C1C[C@@H](N)[C@@]1(C)Cl,12
C=C1C[C@@H](N)[C@]1(C)Cl,12

isomer,energy
CC1=C(F)C(=N)C(=O)C1,0
CC1=CC(=O)C(N)=C1F,2
CC1=C(F)C(=N)C(O)=C1,9
C/C(=C\F)CC(=O)C#N,10

isomer,energy
C/C(F)=C1/CC(=O)C1F,0
C/C(F)=C1/C=C(O)C1F,9
C/C(F)=C1/CC(O)=C1F,10
C=C(F)[C@@]12C[C@@]1(O)[C@@H]2F,35